Calculated reaction energies (electronic energies, gas phase; products apart; machine-learned potential, ±2 kJ/mol)

{"reactant": "[SiH3][C@@H]1CON[C@@H]1OCl", "reactions_kj_mol": [{"product": "OCl.[SiH3]C1C=NOC1", "reaction_energy": 24}]}